Lowest calculated barriers found (gas phase, no zero-point energy; relative to separate molecules; ±0.6 kcal/mol)

# CC(=O)/C=C/N(C)C.O
  CC(=O)CC(O)N(C)C   activation energy 41.9 kcal/mol, energy change -6.7 kcal/mol  (addition)
  CC(=O)C(O)CN(C)C   activation energy 73.7 kcal/mol, energy change 0.2 kcal/mol  (addition)


# CN(C)/C=C/CCO.O
  CN(C)C(O)CCCO   activation energy 40.1 kcal/mol, energy change -9.9 kcal/mol  (addition)


# CN(C)/C=C/C#N.O
  CN(C)C(O)CC#N   activation energy 43.1 kcal/mol, energy change -7.0 kcal/mol  (addition)
  CN(C)/C=C/C(=N)O   activation energy 56.8 kcal/mol, energy change -9.2 kcal/mol  (addition)
  CN(C)C(O)C=C=N   activation energy 62.1 kcal/mol, energy change 18.7 kcal/mol  (addition)
  CN(C)CC(O)C#N   activation energy 74.9 kcal/mol, energy change -1.4 kcal/mol  (addition)